Lowest calculated barriers found (electronic energies, gas phase; products in contact; closed-shell steps only; ±3 kJ/mol)

# COP(=O)([O-])OC[Si](C)(C)C
- COP1(=O)OC[Si-](C)(C)(C)O1: barrier 257 kJ/mol, reaction energy -8 kJ/mol
# COP(=O)([O-])OCc1ccncc1
- COP(=O)(O)OC=C1C=C[N-]C=C1: barrier 139 kJ/mol, reaction energy 136 kJ/mol  ([1,4] hydrogen shift)
- C=C1C=CN=CC1OP(=O)([O-])OC: barrier 213 kJ/mol, reaction energy 123 kJ/mol  ([3,3] sigmatropic shift)
- COP1([O-])(Oc2ccncc2)CO1: barrier 331 kJ/mol, reaction energy 248 kJ/mol
# COP(=O)([O-])OCS
- COP(=O)(O)OC[S-]: barrier 17 kJ/mol, reaction energy 3 kJ/mol  ([1,5] hydrogen shift)
- CO.O=P1([O-])OCS1: barrier 169 kJ/mol, reaction energy 47 kJ/mol  (loss of methanol)
# COP(=O)([O-])OCC(F)(F)F
- [O-]P1(O)(OCC(F)(F)F)CO1: barrier 251 kJ/mol, reaction energy 232 kJ/mol
- CO[PH](=O)[O-].O=CC(F)(F)F: barrier 298 kJ/mol, reaction energy 170 kJ/mol
- COP(=O)([O-])OC=C(F)F.F: barrier 327 kJ/mol, reaction energy 82 kJ/mol  (loss of hydrogen fluoride)
- COP1(=O)OCC(F)(F)O1.[F-]: barrier 336 kJ/mol, reaction energy 137 kJ/mol  (loss of fluoride)
- COP(=O)([O-])OC(F)(F)CF: barrier 350 kJ/mol, reaction energy -1 kJ/mol